Easiest calculated reactions found for CSC(=O)CC1CCC1, by partner (gas phase, no zero-point energy; reactants and products apart; ±0.7 kcal/mol)

| partner | products | barrier (kcal/mol) | reaction energy (kcal/mol) |
|---|---|---|---|
| formic acid | CSC(O)(CC1CCC1)OC=O | 19 | 3 |
| nitrone | CSCN(C)OC(=O)CC1CCC1 | 22 | -21 |
| hydroxylamine | CSC(O)(CC1CCC1)ON | 37 | 1 |
| silane | CSC(CC1CCC1)O[SiH3] | 39 | -29 |
| water | CS.O=C(O)CC1CCC1 | 42 | -1 |
| phosphine | CSC(O)(P)CC1CCC1 | 54 | 0 |